[1,5] shift of a group, calculated barrier (gas phase, electronic energies; closed-shell steps only)

(barrier; eV)
C#CC(C)=C=C(C=S)CN>>CC(=C=CC=S)C#CCN  2.54 ± 0.09
FC1=CC(F)OCN=C1>>C=N/C=C(/F)[C@@H]1O[C@H]1F  2.55 ± 0.03
CC=C=C(N=O)C(C)S>>C#C/C(=N\OC)C(C)S  3.00 ± 0.03
C=C(C)/C(=N/C(N)=O)SC#N>>C=C(C)C(=S)/N=C(/N)OC#N  1.77 ± 0.03
CP1CC/C1=C\C#CN=N>>C/P=C1\C=C=C(N=N)CC1  2.32 ± 0.09
C=CC(N)=C=C(F)C#CC>>CC#CC#C/C(N)=C\CF  2.05 ± 0.03